Loss of acetaldehyde, calculated (gas phase, electronic energies; closed-shell steps only; ±0.6 kcal/mol)

(barrier; kcal/mol)
- C=CN(OCC)C(=C)Cl → C=C/N=C(/C)Cl.CC=O: 26
- CCOC/N=C(/C)C(C)Cl → C=N[C@H](C)[C@@H](C)Cl.CC=O: 47
- CCOC1(SC)CC1=C=S → CC=O.CSC1=C(C=S)C1: 50
- C=NC(C)OC(C)=O → C=NC(C)=O.CC=O: 51
- C=CO/C(=C\CC)C[SiH3] → CC=O.CCC=C=C[SiH3]: 58
- C=C(/C(Cl)=C/F)C(C)O → C=C=C(Cl)CF.CC=O: 62